Calculated reactions, lowest barriers found (electronic energies, gas phase; relative to separate molecules; products apart, ions in contact; closed-shell steps only; from a machine-learned potential)

reaction, barrier, reaction energy (kcal/mol)
C=CC1=C(Br)N1.CC(C#N)N=S>>C/C(C#N)=N\S.C/C=C1N=C/1Br,14.2 ± 2.2,-41.3 ± 2.2
CC(=N)C[C@@](C)(Cl)[C@@H](N)O>>CC(=N)CC(C)(Cl)C=O.N,37.1 ± 0.7,14.9 ± 0.7
CC(=N)C[C@@](C)(Cl)[C@@H](N)O>>CC(=[NH2+])C/C(C)=C(\N)O.[Cl-],56.8 ± 0.7,4.6 ± 0.7
CC(=N)C[C@@](C)(Cl)[C@@H](N)O>>C[C@@]1(N)C[C@@](C)(Cl)[C@H](O)N1,57.9 ± 0.7,-7.2 ± 0.7
CC(=N)C[C@@](C)(Cl)[C@@H](N)O>>CC(=N)CC(C)Cl.NC=O,74.6 ± 0.7,4.0 ± 0.7
CC(=N)C[C@@](C)(Cl)[C@@H](N)O>>C.C[C@@]1(Cl)CC(=N)N[C@H]1O,91.3 ± 0.7,1.2 ± 0.7
CC(=N)C[C@@](C)(Cl)[C@@H](N)O>>C.C[C@@]1(Cl)CC(=N)O[C@@H]1N,93.5 ± 0.7,1.4 ± 0.7
CC1(C)NCOC1(C)C>>C=NC(C)(C)C(C)(C)O,69.5 ± 0.6,8.3 ± 0.6
CC1(C)NCOC1(C)C>>C.CC1=NCOC1(C)C,84.0 ± 2.1,7.8 ± 0.6
CC1(C)NCOC1(C)C>>CC(C)C(C)(C)NC=O,89.2 ± 2.1,-13.2 ± 0.6
CC1(C)NCOC1(C)C>>C.C[C-]1[NH+]=COC1(C)C,89.6 ± 0.7,53.8 ± 0.7
CC1(C)NCOC1(C)C>>CC(C)=NCOC(C)C,103.9 ± 0.6,13.8 ± 0.6
CC/N=C/NC#CO>>CC/N=C/[NH+]=C=C[O-],55.4 ± 0.6,1.0 ± 0.6
CC/N=C/NC#CO>>CCn1cncc1O,70.3 ± 0.6,-61.8 ± 0.6
O=C1CN=C=C1Br>>N#C/C(Br)=C1\CO1,12.0 ± 2.1,-25.6 ± 2.1
O=C1CN=C=C1Br>>C=NC#CBr.[C-]#[O+],22.3 ± 2.1,-8.9 ± 2.1
O=C1CN=C=C1Br>>[O-]C1=C[N+]#CC1Br,62.6 ± 2.1,6.4 ± 2.1
CC12COCP1C2>>CC1=CPCOC1,56.2 ± 2.1,4.8 ± 0.5
CC12COCP1C2>>C=C(C)CP1CO1,66.8 ± 0.5,7.7 ± 0.5
CC12COCP1C2>>C=C1COCPC1,67.2 ± 2.1,6.5 ± 0.5
CC12COCP1C2>>CC1(C)COC=P1,72.8 ± 2.1,-1.8 ± 0.5